Calculated relative energies of isomers, kcal/mol (electronic energies, gas phase; best shapes found)

CC(Cl)C(=N)C=S  0.0
C/C=C(/N)C(=S)Cl  2.4 ± 0.5
CC(Cl)C(N)=C=S  8.0 ± 0.5
N[C@]1(C=S)C[C@H]1Cl  12.9 ± 0.5
N[C@]1(C=S)C[C@@H]1Cl  14.4 ± 0.5

CO[C@]1(N)CC[C@H](Cl)C1  0.0
CCC(Cl)CC(=N)OC  0.3 ± 0.6
CO[C@H]1CC[C@H](Cl)[C@H]1N  4.2 ± 0.6

C=CC(=C)N=C=C=S  0.0
S=C=C=NC1=CCC1  5.8 ± 2.1
C1#CSC2CCC2=N1  23.1 ± 2.1

C=C/C=C(/[SiH3])C=C=CC  0.0
C=CC/C([SiH3])=C/C#CC  3.7 ± 0.6
C=C=C=CC([SiH3])CC=C  18.3 ± 0.6
C=CCC(=[SiH2])C=C=CC  23.5 ± 0.6
C=CCC(=[SiH2])C1C=C1C  45.0 ± 0.6
CC1=C=C[C@]2([SiH3])C[C@H]2C1  54.2 ± 0.6

CC/C(=N/S)C(N)=O  0.0
CC/C(=N/S)C(=N)O  11.0 ± 0.6
CC/C(N=S)=C(/N)O  18.8 ± 0.6

CC1(C)CCSC1C1CC1  0.0
C=C/C=C\C(C)(C)CCS  15.5 ± 0.7
CC=C=CC(C)(C)CCS  23.1 ± 0.7
CC(C)(C=C1CC1)CCS  31.3 ± 0.7